Computed barriers for different R in [R]CS(=O)(=O)Cl with hydrogen chloride (gas phase, no zero-point energy; reactants and products apart; closed-shell steps only; lowest routes found; ±0.03 eV)

R = dihydroxyboryl: Cl.O=S(=O)(Cl)CB(O)O → O=S(O)Cl.OB(O)CCl

| R | barrier (eV) | reaction energy (eV) |
|---|---|---|
| hydroxy | 1.86 | 0.04 |
| isopropyl | 2.57 | 0.18 |
| methoxymethyl | 2.58 | 0.17 |
| chloro | 2.62 | 0.05 |
| hydroxymethyl | 2.75 | 0.20 |
| propargyl | 2.86 | 0.17 |
| dihydroxyboryl | 2.93 | 0.35 |